Isomers by computed energy, kJ/mol (gas phase, electronic energies; best shapes found)

isomer,energy
CCCC(=O)CCOC,0
C/C=C/C(O)CCOC,62 ± 2
C/C=C\C(O)CCOC,75 ± 2
CC[C@@H]1O[C@H]1CCOC,102 ± 2
CC/C=[O+]\[CH-]CCOC,302 ± 2

---

isomer,energy
O=CC=[SiH2],0
O1[C@@H]2[SiH2][C@H]12,146 ± 1
[OH+]1[C@@H]2[SiH-][C@H]12,292 ± 2

---

isomer,energy
C/C=C\C=C/N,0
CC/C=C\C=N,4 ± 2
N/C=C\C1CC1,44 ± 2

---

isomer,energy
N/C=C/C=C/CN,0
N=CC/C=C/CN,15 ± 2
NC/C=C\C1CN1,88 ± 2
NC/C=C/[C-]=C/[NH3+],288 ± 2

---

isomer,energy
C=C(C)/C=C/c1cccs1,0
C=C/C=C\Cc1cccs1,34 ± 3
C(=C\C1CC1)/c1cccs1,55 ± 3
C1=CS/C(=C/C=C2CC2)C1,169 ± 3
S=CC=C=C/C=C/C1CC1,258 ± 3
S/C=C\C=C=CC=C1CC1,298 ± 3
C1#[SH]=C(/C=C/C2CC2)C=C1,403 ± 3

---

isomer,energy
CO[C@@]1(C)OC[C@H](PC)O1,0
CO[C@@H]1COC[C@@H](PC)O1,53 ± 3
C=C(OC)OC(CO)PC,88 ± 3